Calculated barriers for different R in [R]C=O with 2-methoxybutadiene ([4+2] cycloaddition) (gas phase, no zero-point energy; relative to separate molecules; lowest routes found)

R = hydroxy: C=CC(=C)OC.O=CO → COC1=CCOC(O)C1

| R | barrier (kJ/mol) | reaction energy (kJ/mol) |
|---|---|---|
| hydroxy | 135 ± 2 | -40 ± 2 |
| H | 93 ± 1 | -122 ± 1 |
| oxiranyl | 92 ± 2 | -99 ± 2 |
| 4-aminophenyl | 110 ± 4 | -65 ± 4 |
| silyl | 70 ± 3 | -126 ± 3 |
| fluoro | 114 ± 3 | -75 ± 3 |
| fluoromethyl | 96 ± 3 | -116 ± 3 |
| dimethylamino | 166 ± 3 | -21 ± 3 |